Calculated reaction path (electronic energies, gas phase; from a machine-learned potential, ±0.6 kcal/mol)

BC[C@@H](O)N[C@](C)(F)N=N → BCC(O)NC(C)=[N+]=[N-].F (loss of hydrogen fluoride)

21
reactant, positions in Å
B 2.69 0.79 -0.01
C 1.51 0.78 1.01
C 0.15 1.16 0.45
O 0.27 2.50 0.02
N -0.31 0.36 -0.67
C -0.97 -0.86 -0.44
C -2.27 -0.77 0.33
F -0.14 -1.77 0.27
N -1.27 -1.42 -1.78
N -0.81 -2.53 -2.07
H 2.51 0.72 -1.19
H 3.81 0.80 0.38
H 1.73 1.40 1.88
H 1.47 -0.25 1.39
H -0.61 1.08 1.23
H -0.53 2.71 -0.47
H 0.40 0.28 -1.38
H -2.95 -0.12 -0.20
H -2.70 -1.77 0.40
H -2.10 -0.39 1.33
H -0.26 -2.91 -1.28

21
transition state, 30.0 kcal/mol above the reactant
B 2.69 1.06 0.05
C 1.47 1.06 1.01
C 0.10 1.17 0.36
O 0.07 2.42 -0.29
N -0.11 0.10 -0.61
C -1.11 -0.75 -0.63
C -2.18 -0.79 0.40
F 0.02 -2.73 0.08
N -1.33 -1.46 -1.79
N -0.95 -2.58 -2.09
H 2.59 0.82 -1.12
H 3.78 1.27 0.48
H 1.56 1.83 1.77
H 1.53 0.10 1.55
H -0.69 1.09 1.10
H -0.79 2.54 -0.70
H 0.62 -0.03 -1.29
H -2.62 0.19 0.59
H -2.96 -1.47 0.08
H -1.73 -1.17 1.31
H -0.35 -2.88 -1.04

21
product, 9.2 kcal/mol relative to the reactant
B 2.38 0.37 -0.44
C 1.35 0.60 0.69
C 0.08 1.35 0.32
O 0.47 2.64 -0.06
N -0.69 0.77 -0.79
C -1.35 -0.44 -0.50
C -2.68 -0.47 0.18
F 1.67 -2.90 0.71
N -0.77 -1.55 -0.82
N -0.25 -2.51 -1.20
H 2.05 0.33 -1.59
H 3.52 0.17 -0.19
H 1.80 1.08 1.57
H 1.09 -0.42 1.03
H -0.61 1.38 1.18
H -0.31 3.09 -0.38
H -0.10 0.70 -1.60
H -3.41 0.08 -0.41
H -3.03 -1.49 0.30
H -2.62 -0.01 1.17
H 1.03 -2.97 0.04

Changing bonds at start, saddle and product (Å; atoms numbered as listed): C6-F8 1.42, 2.39, 4.08; N10-H21 1.04, 1.24, 1.84; F8-H21 1.93, 1.19, 0.93


CC/N=C\P(C)C → C.C/C=N/C=P/C (loss of methane)

19
reactant, positions in Å
C -0.20 0.43 -0.96
N 0.19 1.48 -0.37
C 0.88 1.36 0.90
P -0.02 -1.33 -0.42
C -1.28 -1.35 0.93
C -1.01 -2.09 -1.76
C 2.07 2.30 0.93
H -0.69 0.57 -1.93
H 1.20 0.33 1.11
H 0.17 1.65 1.68
H -0.92 -0.79 1.79
H -1.44 -2.38 1.23
H -2.23 -0.92 0.60
H -1.96 -1.59 -1.91
H -1.19 -3.13 -1.52
H -0.44 -2.05 -2.69
H 1.76 3.32 0.74
H 2.58 2.25 1.89
H 2.79 2.02 0.15

19
transition state, 71.1 kcal/mol above the reactant
C 0.26 -0.03 -1.47
N 0.71 1.10 -0.93
C 1.19 1.02 0.34
P 0.22 -1.52 -0.57
C -0.98 -0.32 1.30
C -1.14 -2.37 -1.48
C 1.52 2.31 1.03
H -0.22 0.06 -2.44
H 1.85 0.18 0.57
H 0.14 0.35 0.89
H -0.67 -0.36 2.34
H -1.56 -1.21 1.08
H -1.61 0.55 1.10
H -2.11 -1.94 -1.22
H -1.16 -3.43 -1.24
H -1.00 -2.25 -2.56
H 0.76 3.06 0.80
H 1.56 2.17 2.11
H 2.49 2.69 0.71

19
product, 16.3 kcal/mol relative to the reactant
C 0.21 -0.39 -1.31
N 0.62 0.75 -0.63
C 1.67 0.71 0.09
P -0.02 -1.87 -0.54
C -2.07 1.06 1.84
C -0.61 -2.91 -1.95
C 2.08 1.86 0.94
H -0.05 -0.23 -2.35
H 2.29 -0.19 0.10
H -1.30 1.21 1.09
H -1.61 1.05 2.83
H -2.57 0.12 1.67
H -2.79 1.87 1.79
H -1.61 -3.30 -1.73
H 0.05 -3.76 -2.07
H -0.65 -2.36 -2.89
H 1.38 2.69 0.83
H 2.11 1.56 1.99
H 3.08 2.20 0.67

Bond lengths, start to saddle to product (Å; atoms in order): C3-H10 1.09, 1.36, 3.17; P4-C5 1.84, 2.53, 4.30; C5-H10 3.42, 1.37, 1.09